Computed activation energies (gas phase, no zero-point energy; closed-shell steps only)

COC(N)(Cl)NC#CO

| product | barrier (kcal/mol) | kind |
|---|---|---|
| CO/C(N)=N\C#CO.Cl | 8 ± 1 | loss of hydrogen chloride |
| COC(=N)Cl.N=C=CO | 40 ± 1 |  |
| COC(N)(Cl)[NH+]=C=C[O-] | 55 ± 1 | [1,2] hydrogen shift |

CO[C@@H]1[C@H](C)CCN1N

| product | barrier (kcal/mol) | kind |
|---|---|---|
| CC1C=[N+]([NH-])CC1.CO | 43 ± 1 | loss of methanol |
| CO[C@H]1N=CC[C@H]1C.N | 67 ± 2 | loss of ammonia |
| COC1=NCCC1C.N | 78 ± 1 | loss of ammonia |

CCC(C)(Br)C(=N)OC

| product | barrier (kcal/mol) | kind |
|---|---|---|
| Br.C=C(CC)C(=N)OC | 52 ± 1 | loss of hydrogen bromide |
| Br.C/C=C(\C)C(=N)OC | 52 ± 1 | loss of hydrogen bromide |
| C.C/C=C(\C)Br.N=C=O | 98 ± 1 |  |
| CCC(C)Br.COC#N | 104 ± 1 |  |
| C=C.COC(=N)C(C)Br | 105 ± 1 | loss of ethylene |

C/C(COC(=O)Cl)=N\O

| product | barrier (kcal/mol) | kind |
|---|---|---|
| C/C(COC(=O)Cl)=[NH+]\[O-] | 58 ± 1 | [1,2] hydrogen shift |
| CC(COC(=O)Cl)N=O | 84 ± 1 | [1,3] hydrogen shift |
| C/C(C=O)=N\O.O[C]Cl | 103 ± 1 |  |

C=C(N)[C@@H]1C[C@H](C)O1

| product | barrier (kcal/mol) | kind |
|---|---|---|
| C=CC(=C)N.CC=O | 58 ± 1 | retro-[2+2] cycloaddition |
| C=C(N)C=O.C=CC | 63 ± 1 | retro-[2+2] cycloaddition |
| CC(=N)[C@@H]1C[C@H](C)O1 | 65 ± 1 | [1,3] hydrogen shift |
| [CH-]=C([NH3+])[C@@H]1C[C@H](C)O1 | 79 ± 1 | [1,3] hydrogen shift |
| C=C(N)/C=C/C(C)O | 89 ± 1 |  |

CC[C@@](F)(Br)O[C@@H](C)O

| product | barrier (kcal/mol) | kind |
|---|---|---|
| CC=O.CCC(O)(F)Br | 51 ± 1 | loss of acetaldehyde |
| C[C@@H](O)O[C@](C)(F)CBr | 72 ± 1 |  |
| C=COC(F)(Br)CC.O | 77 ± 1 | loss of water |
| CCC(F)(Br)OC(C)=O.[H][H] | 93 ± 1 | loss of hydrogen |
| C.CCC(F)(Br)OC=O | 97 ± 1 | loss of methane |